Calculated reactions, lowest barriers found (electronic energies, gas phase; products apart; machine-learned potential, ±0.03 eV)

Start: C=C1N=CC[C@H]1[C@@H](N)F
1. C=C1N=CCC1C=N.F; energy change +0.76 eV, barrier 1.94 eV
2. CC1=CCC=N1.N=CF; energy change +0.86 eV, barrier 2.39 eV
3. C=C1N[C@@H]2C[C@H]1[C@H](F)N2; energy change +0.22 eV, barrier 2.60 eV
4. C=C1N=CC/C1=C\F.N; energy change +1.05 eV, barrier 3.16 eV
5. CC1=NC=C[C@H]1[C@@H](N)F; energy change -0.02 eV, barrier 3.31 eV
6. F[C@@H]1NCC2=NCC[C@H]21; energy change +0.02 eV, barrier 3.45 eV
7. C=C1CCC=N1.N=CF; energy change +0.99 eV, barrier 4.57 eV